Calculated reaction energies (gas phase, electronic energies; products apart; from a machine-learned potential, ±0.03 eV)

C=C=C(C)[C:1](N)([OH:2])[O:3]OC>>C=C=C(C)[C:1](N)=[O:2].CO[OH:3]
broken C1–O3, O2–H4; formed O3–H4
ΔE -0.07 eV

C=C=C(C)[C:1](OOC)([NH2:2])[OH:3]>>C=C=C(C)[C:1](OOC)=[O:3].[NH3:2]
broken C1–N2, O3–H4; formed N2–H4
ΔE 0.00 eV

C=C=C(C)[C:1](O)([NH2:2])[O:3]OC>>C=C=C(C)[C:1](O)=[NH:2].CO[OH:3]
broken C1–O3, N2–H4; formed O3–H4
ΔE 0.50 eV

C=C=C(C)[C:1](OOC)([NH2:2])[OH:3]>>C=C=C(C)[C:1](OOC)=[NH:2].[OH2:3]
broken C1–O3, N2–H4; formed O3–H4
ΔE 0.51 eV